Lowest calculated barriers found (gas phase, no zero-point energy; relative to separate molecules; products apart, ions in contact; closed-shell steps only)

**C=C/C(C)=C(/CC)CNC**

| product | barrier (kcal/mol) | reaction energy (kcal/mol) |
|---|---|---|
| CCC1(CNC)CC=C1C | 45.0 ± 0.7 | 6.6 ± 0.7 |
| CCC1=C(C)C(C)N(C)C1 | 48.8 ± 0.7 | -16.7 ± 0.7 |
| C=CC(C)C(=C)CC.C=N | 58.5 ± 0.8 | 19.2 ± 0.7 |

---

**C/C(=N/O)[N+](=O)O**

| product | barrier (kcal/mol) | reaction energy (kcal/mol) |
|---|---|---|
| CC#[N+]O.O=NO | 11.4 ± 0.5 | 3.5 ± 0.5 |
| CC#[N+][O-].N#[O+].O | 34.7 ± 0.6 | -7.5 ± 0.5 |

---

**CN/C(OC)=C(\C)F**

| product | barrier (kcal/mol) | reaction energy (kcal/mol) |
|---|---|---|
| CNC(=O)C(C)(C)F | 64.2 ± 0.6 | -48.7 ± 0.6 |
| C=C=C(NC)OC.F | 74.3 ± 0.6 | 23.3 ± 0.6 |

---

**CCC1COCON1**

| product | barrier (kcal/mol) | reaction energy (kcal/mol) |
|---|---|---|
| CCC(N)COC=O | 57.5 ± 2.1 | -48.4 ± 0.6 |
| CCC1(N)COCO1 | 76.8 ± 0.6 | -38.4 ± 0.6 |
| CCNC1COCO1 | 80.8 ± 0.6 | -26.2 ± 0.6 |
| C=C(CC)NOCO | 85.2 ± 0.6 | 5.7 ± 0.6 |
| CCC1[CH-]OCO[NH2+]1 | 86.5 ± 0.6 | 71.5 ± 0.6 |
| C=O.CCC/C=[NH+]\[O-] | 91.1 ± 0.6 | 22.6 ± 0.6 |

---

**C#CC(=C)[C@@H](C)[C@@H](C)F**

| product | barrier (kcal/mol) | reaction energy (kcal/mol) |
|---|---|---|
| C#CC(=C)C(C)C=C.F | 60.9 ± 0.6 | 17.8 ± 0.6 |
| C#C[C@]1(C)C[C@@H](F)[C@@H]1C | 62.3 ± 2.1 | 4.0 ± 0.6 |

---

**BrCC1=NC1.CC(O)CNN**

| product | barrier (kcal/mol) | reaction energy (kcal/mol) |
|---|---|---|
| C/N=C(/CBr)OC(C)CNN | 65.4 ± 0.8 | -40.5 ± 0.8 |

---

**C#CCSN=C.C=NC1C=CS1**

| product | barrier (kcal/mol) | reaction energy (kcal/mol) |
|---|---|---|
| C=NSC=C=C[C@@H]1CS[C@H]1N=C | 27.6 ± 0.8 | -32.4 ± 0.8 |
| C=NSC/C=C/C1C=C(N=C)S1 | 36.8 ± 0.9 | -46.5 ± 0.8 |
| C#CCS[N-]C.C=NC1=[S+]C=C1 | 42.3 ± 2.2 | 33.5 ± 0.8 |

---

**CCC1=C(C)[C@@H]2CC[C@H]1C2**

| product | barrier (kcal/mol) | reaction energy (kcal/mol) |
|---|---|---|
| C=C.CCC1=CCC=C1C | 49.1 ± 0.4 | 29.4 ± 0.4 |
| CCC1=CCC[C@@H]2C[C@]12C | 63.1 ± 2.0 | 11.3 ± 0.4 |
| C=C[C@H]1CC=C(C)[C@@H]1CC | 76.0 ± 0.4 | 10.2 ± 0.4 |
| C=C[C@@H]1CC=C(CC)[C@H]1C | 77.1 ± 0.4 | 9.4 ± 0.4 |